Loss of ethane, calculated barrier and reaction energy (electronic energies, gas phase; products apart; closed-shell steps only; from a machine-learned potential, ±0.6 kcal/mol)

(barrier, reaction energy; kcal/mol)
CCC(C)(S)CCF | CC.CC(=S)CCF | 75.7 | +17.4
CCC(N)(O)C(C)(C)[SiH3] | CC.CC(C)([SiH3])C(N)=O | 76.5 | -4.7
CCC(S)SSC | CC.CSSC=S | 77.6 | +17.0
CCC1(S)COC1=C=O | CC.O=C=C1OCC1=S | 79.8 | +14.3
CCC(O)(NC)C(C)(C)OC | CC.CNC(=O)C(C)(C)OC | 80.9 | -8.7
CCC(P)=C=CS | CC.PC#CC=S | 81.4 | +20.8
CC[C@@]1(O)C[C@H](C)C[C@H]1C | CC.C[C@H]1CC(=O)[C@H](C)C1 | 89.4 | +7.6
C=C(/C(O)=N\C)C(C)(O)CC | C=C(C(C)=O)/C(O)=N\C.CC | 89.8 | +10.7
CCC(N)(ON)[SiH2]O | CC.N=C(ON)[SiH2]O | 101.8 | +10.6
CCOC(=S)C(=N)CC | CC.CCOC(=S)C#N | 109.4 | +19.8